Calculated start, saddle point and product (gas phase, electronic energies; machine-learned potential, ±0.03 eV)

CC[C@]1(C)[C@H](C)C(=S)S[C@@H]1O → CC[C@@](C)(C=O)[C@H](C)C(=S)S

25
reactant, positions in Å
C 1.8 1.6 0.1
C 0.4 1.4 -0.4
C -0.4 0.3 0.3
C -0.4 0.5 1.8
C -1.8 0.2 -0.2
O -2.0 0.5 -1.6
S -2.4 -1.5 0.2
C -0.8 -2.2 0.4
S -0.6 -3.7 0.9
C 0.2 -1.1 0.1
C 0.8 -1.4 -1.3
H 2.4 0.7 -0.0
H 2.3 2.4 -0.5
H 1.8 1.9 1.1
H 0.4 1.2 -1.5
H -0.2 2.3 -0.3
H 0.6 0.5 2.3
H -0.9 1.5 2.0
H -1.1 -0.2 2.3
H -2.5 0.9 0.3
H -1.7 -0.2 -2.1
H 1.0 -1.3 0.8
H 1.2 -2.4 -1.3
H -0.0 -1.4 -2.1
H 1.5 -0.7 -1.6

25
transition state, 2.25 eV above the reactant
C 1.9 1.4 0.3
C 0.5 1.5 -0.2
C -0.4 0.3 0.3
C -0.6 0.4 1.8
C -1.7 0.7 -0.4
O -2.1 0.4 -1.6
S -2.4 -2.0 -0.0
C -0.8 -2.2 0.4
S -0.2 -3.5 1.1
C 0.2 -1.1 -0.1
C 0.6 -1.3 -1.5
H 2.4 0.5 -0.0
H 2.5 2.2 -0.1
H 2.0 1.4 1.4
H 0.5 1.5 -1.3
H 0.1 2.4 0.1
H 0.3 0.3 2.3
H -1.0 1.4 2.0
H -1.3 -0.3 2.1
H -2.1 1.6 -0.0
H -2.1 -0.6 -1.5
H 1.0 -1.2 0.6
H 1.0 -2.3 -1.6
H -0.2 -1.3 -2.2
H 1.3 -0.6 -1.8

25
product, 0.65 eV relative to the reactant
C 2.1 1.2 0.5
C 0.7 1.5 -0.1
C -0.4 0.4 0.2
C -0.6 0.4 1.7
C -1.6 1.0 -0.5
O -2.2 0.5 -1.4
S -2.3 -2.5 -0.3
C -0.7 -2.1 0.3
S -0.1 -3.1 1.5
C 0.1 -1.0 -0.3
C 0.3 -1.2 -1.8
H 2.6 0.3 0.1
H 2.7 2.1 0.3
H 2.0 1.2 1.6
H 0.8 1.5 -1.2
H 0.3 2.4 0.2
H 0.2 0.0 2.3
H -0.8 1.5 2.1
H -1.5 -0.1 2.0
H -1.9 1.9 -0.0
H -2.4 -1.5 -1.2
H 1.1 -1.1 0.2
H 0.7 -2.2 -2.0
H -0.6 -1.0 -2.3
H 1.0 -0.4 -2.1

Bond lengths, start to saddle to product (Å; atoms in order): C5-S7 1.83, 2.81, 3.55; O6-H21 0.96, 1.03, 2.05; S7-H21 2.71, 2.03, 1.34